Easiest reactions found, calculated (electronic energies, gas phase; relative to separate molecules; products apart, ions in contact; closed-shell steps only)

From O[C@H]1OCN[C@H](Br)O1
- Br.OC1OC=NCO1: barrier 57 ± 2 kJ/mol   ΔE 40 ± 3 kJ/mol
- O=COC(Br)NCO: barrier 201 ± 2 kJ/mol   ΔE 2 ± 2 kJ/mol
- O=COCNC(O)Br: barrier 201 ± 2 kJ/mol   ΔE -17 ± 2 kJ/mol
From CC(C)=NP(C)BCF
- C[BH-](CF)P=[N+]=C(C)C: barrier 60 ± 3 kJ/mol   ΔE 36 ± 3 kJ/mol
- CC(C)=[N+]1C[BH-](F)P1C: barrier 119 ± 3 kJ/mol   ΔE -134 ± 3 kJ/mol
- CC(C)=[NH+]P(C)/[BH-]=C/F: barrier 148 ± 3 kJ/mol   ΔE 88 ± 3 kJ/mol
- C=BP(C)N=C(C)C.F: barrier 294 ± 3 kJ/mol   ΔE 81 ± 3 kJ/mol
From C=C(Cl)C(C)C(C)C
- C/C=C(/C)Cl.C=CC: barrier 244 ± 2 kJ/mol   ΔE 93 ± 2 kJ/mol
- C=C=C(C)C(C)C.Cl: barrier 286 ± 2 kJ/mol   ΔE 122 ± 2 kJ/mol
- C#CC(C)C(C)C.Cl: barrier 287 ± 2 kJ/mol   ΔE 130 ± 2 kJ/mol
- C[C@H]1C(C)(C)[C@]1(C)Cl: barrier 327 ± 9 kJ/mol   ΔE 25 ± 2 kJ/mol
- C#CCl.CCC(C)C: barrier 485 ± 9 kJ/mol   ΔE 202 ± 2 kJ/mol
From CC(=N)C(C)=O.FN1CC1=S
- CC(=O)/C(C)=[NH+]/C1([S-])CN1F: barrier 37 ± 3 kJ/mol   ΔE -27 ± 3 kJ/mol
- CC(=O)C(C)(N)/[S+]=C1C=N/1.[F-]: barrier 100 ± 3 kJ/mol   ΔE -45 ± 3 kJ/mol